Calculated reaction energies (gas phase, electronic energies; relative to separate molecules; closed-shell steps only; from a machine-learned potential, ±0.8 kcal/mol)

Start: C=C[Si](C)(C(=C)CC)C(C)=N
→ C=C[Si](C)(N[C]C)C(=C)CC: reaction energy 22 kcal/mol  ([1,2] shift of a group)
→ C=C(CC)[Si]1(C)CCN=C1C: reaction energy -15 kcal/mol
→ C=C[Si@]1(C)C(C)=NC[C@@H]1CC: reaction energy -12 kcal/mol

Start: C#C/C=C/C=C.c1ccoc1
→ C#C[C@H]1C=CC[C@@H]2OC=C[C@H]12: reaction energy -21 kcal/mol  ([4+2] cycloaddition)
→ C=C[C@H]1C=C=C[C@H]2C=CO[C@@H]12: reaction energy 3 kcal/mol  ([4+2] cycloaddition)
→ C=C[C@H]1C=C=C[C@@H]2C=CO[C@H]12: reaction energy 2 kcal/mol  ([4+2] cycloaddition)

Start: O[C@H]1C[C@@H]2ON12.S=C=C=C1CC1
→ OC1CC2O[N+]12C1(C#C[S-])CC1: reaction energy -8 kcal/mol  (addition)